Calculated relative energies of isomers, kcal/mol (gas phase, electronic energies; best shapes found; machine-learned potential, ±0.6 kcal/mol)

isomer,energy
O=C1C=CC(SO)C1=O,0.0
O=C=C1O[C@H]2[C@H](SO)[C@@H]12,69.9
O=C1C2=C[C@@H](O2)[C@H]1SO,97.7

isomer,energy
N#CC(/N=C\CO)=N/N,0.0
N#CC(/N=C\CO)=N\N,1.6
N#CC(N=N)/N=C\CO,16.3
N#C[C@@H]1N[C@H]2CON1N2,24.4
N#CC1N=CCON1N,26.6
N=C=C/N=C\CON=N,53.7

isomer,energy
BC(C=C=C)OC,0.0
BCOCC=C=C,0.9
C=C[C@@H]1B[C@@H]1OC,2.6
C=C[C@@H]1[BH2-][C@@H]1[O+]=C,27.4
C=C1[C@@H]2[BH2-][C@@H]2[O+]1C,31.6

isomer,energy
CC(C)(C)/C(=C/CF)S[SiH2]Br,0.0
CC(C)(C)[C@@]1([SiH2]Br)C[C@H](F)S1,10.2
CC(C)(C)C(S)(/C=C/F)[SiH2]Br,18.9
CC(C)(C)[C@@]1(S)[C@H](CF)[Si@H]1Br,25.1

isomer,energy
CO[C@@]1(C)C(=N)NC[C@H]1O,0.0
CO[C@@](C)(C#N)[C@H](O)CN,9.1
CO[C@@]1(C)C(=N)O[C@@H]1CN,20.7

isomer,energy
CCC1(O)[SiH2]CCN1P,0.0
CCC(=O)[SiH2]CCNP,5.2
C=C[SiH2]C(O)(CC)NP,13.0
CC[C-]1[SiH2]CC[N+]1=[PH2]O,36.1